Computed reactions, easiest found (gas phase, electronic energies; reactants and products apart; closed-shell steps only; machine-learned potential)

reaction, barrier, reaction energy (kJ/mol)
Cl[SiH2]c1cccs1.c1ccoc1>>Cl[SiH2][C@]12C=C[C@H](S1)[C@@H]1OC=C[C@@H]12  144 ± 4  35 ± 4
Cl[SiH2]c1cccs1.c1ccoc1>>Cl[Si@H](c1cccs1)[C@H]1C=CCO1  145 ± 4  -42 ± 4
Cl[SiH2]c1cccs1.c1ccoc1>>Cl[SiH2][C@H]1C=C[C@H](c2ccco2)S1  227 ± 4  -15 ± 4
Cl[SiH2]c1cccs1.c1ccoc1>>Cl[SiH2]c1cc(C2C=CCO2)cs1  237 ± 4  -18 ± 4
Cl[SiH2]c1cccs1.c1ccoc1>>Cl[SiH2]C1(c2ccco2)C=CCS1  242 ± 4  -17 ± 4
Cc1ccc([SiH2]Cl)cc1.c1ccoc1>>Cc1ccc([Si@H](Cl)[C@@H]2C=CCO2)cc1  143 ± 4  -41 ± 4
Cc1ccc([SiH2]Cl)cc1.c1ccoc1>>CC1=C[C@H]2C([SiH2]Cl)=C[C@@H]1[C@@H]1OC=C[C@@H]12  162 ± 4  44 ± 4
Cc1ccc([SiH2]Cl)cc1.c1ccoc1>>C[C@@]12C=C[C@@]([SiH2]Cl)(C=C1)[C@H]1C=CO[C@H]12  168 ± 4  70 ± 4
Cc1ccc([SiH2]Cl)cc1.c1ccoc1>>Cc1ccc([SiH2]Cl)c(C2C=CCO2)c1  232 ± 4  -23 ± 4
Cc1ccc([SiH2]Cl)cc1.c1ccoc1>>C[C@@H]1C=C[C@@]([SiH2]Cl)(c2ccoc2)C=C1  281 ± 4  48 ± 4
CN(C)[SiH2]Cl.c1ccoc1>>CN(C)[Si@H](Cl)[C@H]1C=CCO1  146 ± 3  -28 ± 3
CN(C)[SiH2]Cl.c1ccoc1>>CN(C)[Si@H](Cl)[C@@H]1C=COC1  235 ± 3  -53 ± 3
CN(C)[SiH2]Cl.c1ccoc1>>CN(CC1C=CCO1)[SiH2]Cl  267 ± 9  -18 ± 3
CN(C)[SiH2]Cl.c1ccoc1>>C=C/C=C\O[SiH](Cl)N(C)C  333 ± 3  -141 ± 3
CN(C)[SiH2]Cl.c1ccoc1>>CN(C)[Si@H](Cl)[C@@H]1CC=CO1  358 ± 9  -44 ± 3
C#CC[SiH2]Cl.c1ccoc1>>Cl[SiH2]CC1=C[C@H]2C=C[C@@H]1O2  122 ± 3  -51 ± 3
C#CC[SiH2]Cl.c1ccoc1>>C#CC[Si@H](Cl)[C@@H]1C=CCO1  146 ± 3  -36 ± 3
C#CC[SiH2]Cl.c1ccoc1>>Cl[SiH2]C=C=CC1C=COC1  177 ± 3  -35 ± 3
C#CC[SiH2]Cl.c1ccoc1>>Cl[SiH2]CC#CC1C=CCO1  207 ± 3  -14 ± 3
C#CC[SiH2]Cl.c1ccoc1>>C#CC[Si@H](Cl)[C@@H]1C=COC1  230 ± 3  -56 ± 3
C#CC[SiH2]Cl.c1ccoc1>>C#C[C@H]([SiH2]Cl)[C@H]1C=CCO1  233 ± 3  -12 ± 3
COC[SiH2]Cl.c1ccoc1>>COC[Si@H](Cl)[C@@H]1C=CCO1  144 ± 3  -30 ± 3
COC[SiH2]Cl.c1ccoc1>>COC[Si@H](Cl)[C@H]1C=CCO1  152 ± 3  -33 ± 3
COC[SiH2]Cl.c1ccoc1>>CO[C@H]([SiH2]Cl)[C@H]1C=CCO1  236 ± 9  -16 ± 3
COC[SiH2]Cl.c1ccoc1>>COC[SiH](Cl)c1ccoc1.[H][H]  263 ± 3  -4 ± 3
COC[SiH2]Cl.c1ccoc1>>Cl[SiH2]COCC1C=CCO1  270 ± 3  -22 ± 3
COC[SiH2]Cl.c1ccoc1>>COC[C@H]1C=CO[C@H]1[SiH2]Cl  289 ± 3  -42 ± 3
Cl[SiH2]C1CO1.c1ccoc1>>Cl[Si@@H]([C@H]1C=CCO1)[C@@H]1CO1  141 ± 3  -37 ± 3
Cl[SiH2]C1CO1.c1ccoc1>>Cl[SiH2]OC[C@H]1[C@@H]2C=CO[C@@H]21  179 ± 3  -164 ± 3
Cl[SiH2]C1CO1.c1ccoc1>>Cl[SiH2][C@]1([C@H]2C=CCO2)CO1  247 ± 3  -33 ± 3
Cl[SiH2]C1CO1.c1ccoc1>>Cl[SiH2][C@]1([C@@H]2C=CCO2)CO1  250 ± 3  -31 ± 3
Cl[SiH2]C1CO1.c1ccoc1>>Cl[SiH2][C@H]1O[C@@H]1[C@@H]1C=CCO1  256 ± 3  -28 ± 3
Cl[SiH2]C1CO1.c1ccoc1>>Cl[SiH2][C@H]1O[C@@H]1[C@H]1C=CCO1  260 ± 3  -28 ± 3
Cl[SiH2]C1CO1.c1ccoc1>>Cl[SiH2][C@H]1O[C@H]1[C@@H]1C=CCO1  276 ± 3  -23 ± 3
Cl[SiH2]Cl.c1ccoc1>>Cl[SiH](Cl)C1C=CCO1  138 ± 2  -39 ± 2
Cl[SiH2]Cl.c1ccoc1>>Cl[SiH2][C@H]1C=C[C@@H](Cl)O1  184 ± 2  106 ± 2
Cl[SiH2]Cl.c1ccoc1>>Cl[SiH2][C@H]1C=CO[C@H]1Cl  201 ± 2  87 ± 2
Cl[SiH2]Cl.c1ccoc1>>Cl[SiH2][C@H]1OC=C[C@H]1Cl  209 ± 2  104 ± 2
Cl[SiH2]Cl.c1ccoc1>>Cl[SiH](Cl)C1C=COC1  221 ± 2  -59 ± 2
Cl[SiH2]Cl.c1ccoc1>>Cl.Cl[SiH2]c1ccoc1  232 ± 2  82 ± 2
Cl[SiH2]Cl.c1ccoc1>>Cl[SiH](Cl)c1ccco1.[H][H]  283 ± 2  5 ± 2
Cl[SiH2]Cl.c1ccoc1>>Cl[SiH](Cl)C1CC=CO1  308 ± 3  -47 ± 2
Cl[SiH2]c1ccncc1.NN>>NN[SiH](Cl)c1ccncc1.[H][H]  170 ± 3  -52 ± 3
Cl[SiH2]c1ccncc1.NN>>NNC1C=C([SiH2]Cl)C=CN1  222 ± 3  14 ± 3
Cl[SiH2]c1ccncc1.NN>>NNC1CC([SiH2]Cl)=CC=N1  241 ± 3  22 ± 3
Cl[SiH2]c1ccncc1.NN>>NN[C@H]1C=NC=C[C@@H]1[SiH2]Cl  243 ± 3  52 ± 3
Cl[SiH2]c1ccncc1.NN>>NNC1([SiH2]Cl)C=CN=CC1  253 ± 3  61 ± 3
Cl[SiH2]c1ccncc1.NN>>NNC1CN=CC=C1[SiH2]Cl  258 ± 3  25 ± 3